Computed reactions, easiest found (electronic energies, gas phase; products apart; closed-shell steps only)

COC(CF)C(N)N
- COC(C=N)CF.N: energy change 65 ± 2 kJ/mol; barrier 230 ± 2 kJ/mol
- C=C(OC)C(N)N.F: energy change 31 ± 2 kJ/mol; barrier 282 ± 2 kJ/mol
- CO/C(=C\N)CF.N: energy change 56 ± 2 kJ/mol; barrier 304 ± 2 kJ/mol
- CO.NC(N)/C=C/F: energy change 78 ± 2 kJ/mol; barrier 310 ± 2 kJ/mol
- CO.NC(N)=CCF: energy change 33 ± 2 kJ/mol; barrier 332 ± 2 kJ/mol
- CO.NC(N)/C=C\F: energy change 77 ± 2 kJ/mol; barrier 332 ± 2 kJ/mol


CCC(C)(N)SC(=O)O
- CCC(C)=N.OC(O)=S: energy change 103 ± 3 kJ/mol; barrier 78 ± 3 kJ/mol
- C=C(N)CC.OC(O)=S: energy change 121 ± 3 kJ/mol; barrier 144 ± 3 kJ/mol
- CCC(C)(N)S.O=C=O: energy change -11 ± 3 kJ/mol; barrier 195 ± 3 kJ/mol


C=C1CC[C@@H]1S[C@H](C)O
- C=C1CCC1S.CC=O: energy change 58 ± 3 kJ/mol; barrier 210 ± 3 kJ/mol
- C.C=C1CCC1SC=O: energy change 23 ± 3 kJ/mol; barrier 370 ± 3 kJ/mol


CCC(=N)C(C)(S)CC
- C=C.CC/C(N)=C(/C)S: energy change 121 ± 3 kJ/mol; barrier 242 ± 3 kJ/mol
- C/C=C(\C)C(=N)CC.S: energy change 76 ± 3 kJ/mol; barrier 263 ± 3 kJ/mol
- CCC(C)=S.CCC=N: energy change 92 ± 3 kJ/mol; barrier 306 ± 9 kJ/mol
- C/C=C(/N)C(C)(S)CC: energy change 36 ± 3 kJ/mol; barrier 379 ± 3 kJ/mol